Calculated start, saddle point and product (gas phase, no zero-point energy; ±0.6 kcal/mol)

OCC(O)OC1=CCN1 → O=C1CCN1.O=CCO

Start (Å)
O 1.7 2.5 -1.3
C 0.6 1.8 -1.8
C -0.2 1.0 -0.8
O -0.4 1.8 0.3
O 0.7 -0.1 -0.5
C 0.1 -1.0 0.3
C -1.1 -1.2 0.8
C -0.5 -2.4 1.5
N 0.8 -2.1 0.8
H 1.4 2.8 -0.4
H -0.2 2.6 -2.2
H 0.9 1.2 -2.7
H -1.1 0.6 -1.2
H -0.8 1.2 1.0
H -2.1 -0.9 0.7
H -0.9 -3.4 1.3
H -0.4 -2.3 2.6
H 1.6 -1.9 1.4

Saddle point (Å), 19.2 kcal/mol above the start
O 1.7 2.3 -0.7
C 0.7 1.9 -1.6
C -0.4 1.0 -1.0
O -0.7 1.4 0.2
O 0.4 -0.4 -1.0
C 0.0 -1.1 -0.1
C -1.1 -1.1 0.8
C -0.4 -2.0 1.7
N 0.7 -2.0 0.7
H 1.2 2.3 0.2
H 0.1 2.8 -2.0
H 1.2 1.4 -2.5
H -1.2 0.8 -1.7
H -1.0 0.3 0.8
H -2.2 -1.2 0.5
H -0.8 -3.0 1.9
H -0.0 -1.6 2.7
H 1.7 -2.0 0.8

Product (Å), -26.5 kcal/mol from the start
O 1.6 2.9 -0.6
C 0.7 2.3 -1.5
C -0.6 1.8 -0.9
O -0.8 1.9 0.2
O 0.3 -0.8 -1.2
C 0.1 -1.3 -0.2
C -1.1 -1.4 0.8
C -0.2 -2.3 1.7
N 0.8 -2.2 0.6
H 1.1 2.9 0.3
H 0.5 3.1 -2.3
H 1.2 1.5 -2.0
H -1.3 1.4 -1.6
H -1.3 -0.4 1.2
H -2.0 -1.8 0.4
H -0.6 -3.3 1.8
H 0.1 -1.9 2.6
H 1.7 -2.5 0.5

Changing bonds at start, saddle and product (Å; atoms numbered as listed): C3–O5 1.42, 1.64, 2.80; O4–H14 0.96, 1.24, 2.57; C7–H14 2.48, 1.38, 1.09